Loss of hydrogen, calculated (gas phase, no zero-point energy; closed-shell steps only; from a machine-learned potential, ±0.5 kcal/mol)

barrier in kcal/mol
COC/C(CO)=C(\C)[SiH3] | COCC1=C(C)[SiH2]OC1.[H][H] | 35.5
C1=NCN=CC1 | [H][H].c1cncnc1 | 42.8
C#CC[SiH](O)BC | C#CC[SiH]1OB1C.[H][H] | 48.1
BNC(C)(C)C(C)F | CC1(C)NBCC1F.[H][H] | 57.2
CC(C)(C)[SH+]CO | CC(C)(C)/[S+]=C/O.[H][H] | 67.7
CC1(C)CCCC1/C=N/N | CC1(C)CCCC1C#[N+][NH-].[H][H] | 72.8
[SiH3]CN1CC1 | [H][H].[SiH2]=CN1CC1 | 87.3
CN/C=C/S | C/N=C\C=S.[H][H] | 87.6
OC1C=NCC=N1 | [C-]#[N+]C/C=N\C=O.[H][H] | 92.8
C#C[SiH](CC)CC | C#C[Si]1(CC)CC1.[H][H] | 94.0
NCC(F)(Br)CO | NCC(F)(Br)C=O.[H][H] | 99.4
CC(C=O)(CN)CN | CC(C=N)(C=O)CN.[H][H] | 110.4